[R]C1=CC(=O)C=CC1=O with hydrogen chloride (addition): calculated barriers against R (gas phase, no zero-point energy; relative to separate molecules; closed-shell steps only; lowest routes found; ±0.8 kcal/mol)

R = acetamido: CC(=O)NC1=CC(=O)C=CC1=O.Cl → CC(=O)NC1=CC(=O)CC(Cl)C1=O

| R | barrier (kcal/mol) | reaction energy (kcal/mol) |
|---|---|---|
| dimethylphosphino | 45 | -13 |
| methyl | 46 | -11 |
| 2-thienyl | 46 | -12 |
| mercapto | 47 | -11 |
| carbamoyl | 48 | -11 |
| chloro | 48 | -11 |
| fluoro | 48 | -11 |
| trifluoromethoxy | 48 | -11 |
| acetamido | 56 | -11 |